Calculated reactions (gas phase, electronic energies; closed-shell steps only; ±0.7 kcal/mol)

**C=C=C(CN)C1(O)CC1**

| product | barrier (kcal/mol) |
|---|---|
| C=C(O)CCC#CCN | 60.4 |
| C=C=C(CN)C(=O)CC | 73.2 |
| OC1(C2C=CNC2)CC1 | 79.5 |
| C=C=CCN.O=C1CC1 | 94.7 |
| C=C=CC1(O)CC1.C=N | 101.0 |